Calculated start, saddle point and product (electronic energies, gas phase; from a machine-learned potential, ±3 kJ/mol)

CO/N=C(/[C@@H](C)O)[C@@H](C)Br → Br.C=C/C(=N\OC)C(C)O (loss of hydrogen bromide)

Start (Å)
C 1.12 -0.79 3.01
O 0.96 -0.08 1.79
N 0.15 -0.84 0.96
C 0.02 -0.34 -0.21
C -0.87 -1.12 -1.14
C -2.16 -0.39 -1.44
O -0.22 -1.33 -2.39
C 0.65 0.91 -0.75
C 0.40 2.18 0.03
Br 2.59 0.59 -0.94
H 1.62 -1.74 2.84
H 1.74 -0.15 3.64
H 0.15 -0.95 3.49
H -1.09 -2.08 -0.66
H -2.73 -0.24 -0.53
H -1.96 0.58 -1.90
H -2.76 -0.97 -2.14
H 0.62 -1.76 -2.24
H 0.33 1.02 -1.78
H 0.84 3.03 -0.50
H -0.67 2.34 0.11
H 0.83 2.13 1.03

Saddle point (Å), 207 kJ/mol above the start
C 0.34 -0.52 3.20
O 0.25 0.19 1.96
N -0.25 -0.64 1.02
C -0.23 -0.16 -0.19
C -0.74 -1.11 -1.26
C -2.11 -0.71 -1.76
O 0.12 -1.10 -2.38
C 0.28 1.10 -0.63
C 0.91 2.12 0.12
Br 3.00 -0.08 -0.80
H 1.06 -1.32 3.10
H 0.69 0.22 3.92
H -0.63 -0.91 3.48
H -0.79 -2.10 -0.81
H -2.84 -0.74 -0.95
H -2.09 0.30 -2.18
H -2.43 -1.40 -2.55
H 1.04 -1.14 -2.07
H 0.26 1.21 -1.71
H 1.06 3.05 -0.42
H 0.70 2.19 1.17
H 1.94 1.52 0.02

Product (Å), 61 kJ/mol from the start
C 0.90 -0.63 2.95
O 0.61 0.16 1.80
N -0.02 -0.68 0.86
C -0.29 -0.08 -0.25
C -0.88 -1.00 -1.29
C -2.24 -0.53 -1.78
O -0.03 -1.04 -2.43
C -0.03 1.31 -0.65
C 0.18 2.37 0.14
Br 3.45 -0.20 -0.01
H 1.57 -1.45 2.68
H 1.39 0.04 3.65
H -0.01 -1.03 3.37
H -0.98 -1.99 -0.84
H -2.94 -0.47 -0.95
H -2.16 0.46 -2.24
H -2.62 -1.22 -2.52
H 0.83 -1.37 -2.14
H -0.05 1.45 -1.72
H 0.32 3.34 -0.31
H 0.19 2.30 1.21
H 2.33 0.23 0.76

Bond lengths, start to saddle to product (Å; atoms in order): C8-Br10 1.97, 2.97, 3.85; C9-H22 1.08, 1.20, 3.10; Br10-H22 3.05, 2.09, 1.43


NOC(CBr)B1CN1 → BrB1CN1.C=CON

Start (Å)
N -2.27 1.23 -1.17
O -0.98 0.63 -1.21
C -0.38 0.49 0.07
C -1.15 -0.40 1.04
Br -1.34 -2.20 0.34
B 1.08 -0.05 -0.14
C 2.42 -0.66 0.37
N 2.06 -0.29 -1.02
H -2.89 0.57 -0.70
H -2.20 2.05 -0.58
H -0.32 1.48 0.56
H -2.16 -0.04 1.24
H -0.61 -0.48 1.98
H 2.49 -1.72 0.59
H 3.20 -0.06 0.83
H 2.45 -0.48 -1.92

Saddle point (Å), 145 kJ/mol above the start
N -1.81 2.13 -0.87
O -0.97 0.98 -1.05
C -0.46 0.51 0.16
C -1.31 -0.33 0.91
Br -0.54 -2.51 0.06
B 0.63 -0.77 -0.13
C 2.10 -0.85 0.29
N 1.65 -0.63 -1.13
H -2.51 1.88 -0.17
H -1.22 2.84 -0.44
H 0.14 1.23 0.72
H -2.30 -0.58 0.55
H -1.07 -0.59 1.93
H 2.52 -1.82 0.53
H 2.67 -0.02 0.69
H 1.83 -1.41 -1.76

Product (Å), -12 kJ/mol from the start
N -0.19 2.54 -1.32
O -0.47 1.25 -0.77
C -0.80 1.28 0.56
C -1.53 0.32 1.11
Br -0.80 -3.92 0.23
B 0.46 -2.56 -0.15
C 1.71 -1.72 0.16
N 0.69 -1.49 -0.91
H -1.02 3.10 -1.14
H 0.56 2.93 -0.75
H -0.37 2.10 1.12
H -1.94 -0.49 0.52
H -1.71 0.33 2.17
H 2.70 -1.97 -0.21
H 1.70 -1.02 0.99
H 0.36 -0.63 -1.33

Changing bonds at start, saddle and product (Å; atoms numbered as listed): C3-B6 1.57, 1.70, 4.10; C4-Br5 1.94, 2.46, 4.40; Br5-B6 3.28, 2.10, 1.89


C=C(C)C/C(=N/SC)OC → C=C(C)/C=C(\NSC)OC ([1,3] hydrogen shift)

Start (Å)
C -1.20 1.58 0.69
C -1.24 1.12 -0.56
C -2.14 1.70 -1.61
C -0.40 -0.04 -1.03
C 0.60 -0.52 -0.03
N 0.38 -1.58 0.64
S 1.53 -2.03 1.80
C 0.69 -3.51 2.35
O 1.72 0.21 0.21
C 2.06 1.27 -0.68
H -0.56 1.14 1.44
H -1.84 2.40 0.99
H -2.84 0.94 -1.98
H -2.73 2.53 -1.22
H -1.57 2.06 -2.47
H -1.06 -0.89 -1.25
H 0.09 0.23 -1.97
H 1.30 -3.95 3.14
H -0.29 -3.27 2.75
H 0.59 -4.22 1.53
H 2.94 1.74 -0.24
H 2.32 0.89 -1.66
H 1.25 2.00 -0.75

Saddle point (Å), 258 kJ/mol above the start
C -1.04 1.60 0.67
C -1.12 1.06 -0.56
C -2.22 1.48 -1.50
C -0.23 0.02 -1.08
C 0.87 -0.36 -0.20
N 0.46 -1.39 0.49
S 1.25 -1.96 1.93
C 0.16 -3.36 2.19
O 2.06 0.17 0.00
C 2.34 1.36 -0.74
H -0.25 1.33 1.37
H -1.78 2.30 1.02
H -2.81 0.61 -1.80
H -2.87 2.22 -1.05
H -1.79 1.90 -2.41
H -0.55 -1.30 -0.17
H -0.02 0.08 -2.14
H 0.52 -3.86 3.09
H -0.86 -3.02 2.35
H 0.21 -4.04 1.35
H 3.23 1.78 -0.29
H 2.52 1.11 -1.78
H 1.50 2.05 -0.66

Product (Å), 36 kJ/mol from the start
C -1.83 1.74 0.76
C -1.42 1.42 -0.48
C -2.26 1.77 -1.68
C -0.16 0.75 -0.79
C 0.41 -0.25 -0.07
N -0.20 -0.89 0.99
S 0.64 -1.08 2.46
C 1.12 -2.81 2.33
O 1.60 -0.83 -0.34
C 2.40 -0.21 -1.33
H -1.22 1.56 1.63
H -2.78 2.23 0.91
H -2.51 0.88 -2.25
H -3.17 2.29 -1.39
H -1.69 2.43 -2.34
H -1.15 -0.59 1.13
H 0.30 1.02 -1.73
H 1.66 -3.04 3.25
H 0.24 -3.44 2.26
H 1.77 -2.95 1.48
H 3.36 -0.72 -1.30
H 1.96 -0.32 -2.32
H 2.54 0.85 -1.11

Changing bonds at start, saddle and product (Å; atoms numbered as listed): C4-H16 1.09, 1.63, 2.54; N6-H16 2.47, 1.21, 1.01